Isomers by computed energy, kcal/mol (gas phase, no zero-point energy; best shapes found; from a machine-learned potential, ±0.5 kcal/mol)

isomer,energy
C=C/C(Cl)=C/NCl,0.0
Cl/N=C/C1(Cl)CC1,3.1
ClN[C@H]1[C@H]2C[C@@]12Cl,30.9

isomer,energy
CN(O)C(=O)CF,0.0
CO/C(CF)=N/O,14.0
C[NH+]([O-])C(=O)CF,28.9